Calculated reactions, lowest barriers found (gas phase, electronic energies; reactants and products apart; closed-shell steps only)

CC(O)C1=COCC1

| product | barrier (kcal/mol) | reaction energy (kcal/mol) |
|---|---|---|
| C[C@@H](O)[C@@H]1[C]OCC1 | 63.6 ± 0.3 | 37.5 ± 0.3 |
| C1=COCC1.CC=O | 74.7 ± 0.3 | 16.1 ± 0.3 |
| CC(O)C1=C[OH+]C[CH-]1 | 86.0 ± 0.3 | 77.0 ± 0.3 |

O=CC1NCN1.OC/N=C\[SiH3]

| product | barrier (kcal/mol) | reaction energy (kcal/mol) |
|---|---|---|
| C=NCO.O=CC1NCN1[SiH3] | 39.0 ± 0.8 | -12.3 ± 0.8 |
| OCN(C=[SiH2])C(O)C1NCN1 | 40.5 ± 0.9 | -0.4 ± 0.8 |

CC#COPC

| product | barrier (kcal/mol) | reaction energy (kcal/mol) |
|---|---|---|
| C=P.CC=C=O | 36.4 ± 0.4 | 7.0 ± 0.4 |
| CPC(C)=C=O | 43.3 ± 0.4 | -27.0 ± 0.4 |

C1P[C@@H]2N[C@H]12.CC1=C(Br)[SiH2]1

| product | barrier (kcal/mol) | reaction energy (kcal/mol) |
|---|---|---|
| C[C@]1(P2C[C@H]3N[C@H]32)[SiH2][C@@H]1Br | 38.7 ± 0.7 | -27.7 ± 0.7 |